Calculated reactions (electronic energies, gas phase; products apart; closed-shell steps only; from a machine-learned potential)

S=CC1=[CH:1]C[CH2:2]C=N1 → S=CC1=NC=[CH:2]C[CH2:1]1 ([1,5] hydrogen shift): broken C2–H3; formed C1–H3; activation energy 182 ± 2 kJ/mol; reaction energy -8 ± 2 kJ/mol

S=CC1=C[CH2:1]C[CH:2]=N1 → S=CC1=N[CH2:2]C[CH:1]=C1 ([1,5] hydrogen shift): broken C1–H3; formed C2–H3; activation energy 196 ± 2 kJ/mol; reaction energy -1 ± 2 kJ/mol

S=CC1=[CH:1][CH2:2]C[CH:3]=N1 → S=CC1=N[C@H:3]2C[C@H:2]2[CH2:1]1 (rearrangement): broken C2–H4; formed C1–H4, C2–C3; activation energy 243 ± 2 kJ/mol; reaction energy 33 ± 2 kJ/mol

S=CC1=C[CH2:1][CH2:2]C=N1 → S=C/C(C=[CH2:1])=N/C=[CH2:2] (ring opening): broken C1–C2; activation energy 267 ± 9 kJ/mol; reaction energy 93 ± 2 kJ/mol

C(C1=[CH:2]CC[CH:3]=[N:4]1)=[S:1] → C1=C2[C@@H:2]3CC[C@H:3]([S:1]1)[N:4]23 (rearrangement): formed S1–C3, C2–N4; activation energy 282 ± 2 kJ/mol; reaction energy 142 ± 3 kJ/mol

S=[CH:1]C1=[CH:2]CCC=N1 → S=[C:1]=C1N=CCC[CH2:2]1 ([1,3] hydrogen shift): broken C1–H3; formed C2–H3; activation energy 293 ± 2 kJ/mol; reaction energy 24 ± 2 kJ/mol


CO[C@H](C)[S:1][C@H:2](ON)[CH3:3] → COC(C)[SH:1].NO[CH:2]=[CH2:3] (fragmentation): broken S1–C2, C3–H4; formed S1–H4; activation energy 276 ± 3 kJ/mol; reaction energy 95 ± 3 kJ/mol


C=NC(C)C(=C)C(=S)[CH:1]([OH:2])[OH:3] → C=NC(C)C(=C)C(=S)[CH:1]=[O:3].[OH2:2] (loss of water): broken C1–O2, O3–H4; formed O2–H4; activation energy 188 ± 3 kJ/mol; reaction energy 52 ± 3 kJ/mol

C=NC(C)C(=[CH2:1])[C:2](=S)[CH:3](O)[OH:4] → C=NC(C)C([CH3:1])=[C:2]=S.O[CH:3]=[O:4] (loss of formic acid): broken C2–C3, O4–H5; formed C1–H5; activation energy 218 ± 3 kJ/mol; reaction energy 19 ± 3 kJ/mol

C=NC(C)C(=C)[C:1](=S)[CH:2](O)[OH:3] → C=NC(C)C(=C)[CH:1]=S.O[CH:2]=[O:3] (loss of formic acid): broken C1–C2, O3–H4; formed C1–H4; activation energy 234 ± 3 kJ/mol; reaction energy 3 ± 3 kJ/mol

C=NC(C)C(=C)C(=[S:1])[CH:2](O)O → C=NC(C)C(=C)C([SH:1])=[C:2](O)O ([1,3] hydrogen shift): broken C2–H3; formed S1–H3; activation energy 282 ± 9 kJ/mol; reaction energy -8 ± 3 kJ/mol

C=NC(C)[C:1](C(=S)C(O)[OH:3])=[CH2:2] → C=N[C@@H](C)[C@@:1]1([CH3:2])C(=S)[C@H](O)[O:3]1 (rearrangement): broken O3–H4; formed C1–O3, C2–H4; activation energy 283 ± 3 kJ/mol; reaction energy 31 ± 3 kJ/mol

C[CH:2](N=[CH2:1])[C:3](C(=S)C(O)O)=[CH2:4] → C[C:2]1=N[CH2:1][CH2:4][CH:3]1C(=S)C(O)O (rearrangement): broken C2–H5; formed C1–C4, C3–H5; activation energy 308 ± 3 kJ/mol; reaction energy -100 ± 3 kJ/mol